Calculated barriers for different R in [R]CN=C=N with phosphaethene (addition) (gas phase, electronic energies; relative to separate molecules; lowest routes found)

R = chloromethyl: C=P.N=C=NCCCl → CPC(=N)/N=C/CCl

| R | barrier (kcal/mol) | reaction energy (kcal/mol) |
|---|---|---|
| silyl | 25.5 ± 0.5 | -23.8 ± 0.5 |
| 4-(trifluoromethyl)phenyl | 23.6 ± 1.1 | -30.9 ± 1.1 |
| H | 24.3 ± 0.4 | -23.6 ± 0.4 |
| ethynyl | 23.6 ± 0.6 | -26.8 ± 0.6 |
| chloromethyl | 26.0 ± 0.6 | -24.9 ± 0.6 |